Isomers by computed energy, kcal/mol (gas phase, no zero-point energy; best shapes found; machine-learned potential)

C=C/N=C(C)/C(C)=N/C < C=C(/N=C/C)/C(C)=N/C < C=C(/N=C\C)/C(C)=N/C
0.0, 3.1 ± 0.6, 4.8 ± 0.6

C=C1C(=S)C(C)C1=C=N < C=CC(=S)C(=C)C#CN < C=C1C(=S)[C@@H](C)[C@]12C=N2
0.0, 9.8 ± 0.6, 16.8 ± 0.7

NCC(N)(O)NCO < NCNC(N)(O)CO < NCC(N)(CO)NO < NCC(N)(CO)[NH2+][O-]
0.0, 2.8 ± 0.6, 37.0 ± 0.6, 52.9 ± 0.6

CNC[C@@H]1C[C@H](O)CO1 < C=C(O)CC(O)CNC < CN/C=C/CC(O)CO < CNCC(C)OCC=O < CNCC(CC=O)OC < CNC/C=C/C(O)CO
0.0, 0.3 ± 0.6, 2.0 ± 0.6, 9.0 ± 0.6, 10.4 ± 0.6, 10.5 ± 0.6

O=S1(=O)OCC(O)O1 < O=CCOS(=O)(=O)O < O=S(=O)(O)O/C=C\O < O=S(=O)(O)O/C=C/O
0.0, 0.6 ± 0.6, 10.4 ± 0.6, 14.1 ± 0.6

CCO/C=C(\OC)C(C)C < C/C=C/C(COCC)OC < CCOC[C@@]1(OC)C[C@H]1C
0.0, 2.5 ± 0.4, 8.4 ± 0.4

C=C(C)C1(C=O)CP1 < CC1=C(CP)C(=O)C1 < C=C(C)C(=C=O)CP < CC(C)=C1C(=O)C1P
0.0, 0.3 ± 0.6, 4.4 ± 0.6, 28.1 ± 0.6

CN(O)C(=O)C#N < CO/C(C#N)=N/O < C[NH+]([O-])C(=O)C#N < CN([O-])C(=O)C#[NH+]
0.0, 14.2 ± 0.5, 34.5 ± 0.5, 52.0 ± 2.1

CC1=CN[SiH2]C=C=N1 < CC1=C[SiH2]NC=C=N1 < C[C@@H]1N=C=C[Si@H]2N[C@@H]12 < C=C=N/C(C)=C\N=[SiH2] < C=C=N/C(C)=C1/N[SiH2]1 < C#C/N=C(/C)C1N[SiH2]1 < C[C-]1[N+]#CC[Si@@H]2N[C@H]12
0.0, 10.9 ± 0.6, 31.6 ± 0.6, 40.1 ± 0.6, 40.7 ± 0.6, 45.0 ± 0.6, 51.3 ± 0.6

C[C@@H]1CC(Cl)=C[C@@H]1OOCl < C/C=C(\C=C(/C)Cl)OOCl < C/C=C(/C=C(\C)Cl)OOCl < C=C(Cl)/C=C(\CC)OOCl
0.0, 14.8 ± 0.7, 15.4 ± 0.7, 16.8 ± 0.7